Lowest calculated barriers found (gas phase, electronic energies; reactants and products apart)

reaction, barrier, reaction energy (kcal/mol)
C/C=C(\F)C(F)Br>>CC(Br)/C(F)=C\F  47.4 ± 2.1  2.8 ± 0.5
C/C=C(\F)C(F)Br>>Br.C=C/C(F)=C/F  53.8 ± 0.5  20.6 ± 0.5
C/C=C(\F)C(F)Br>>C[C@@H]1[C@H](F)[C@@]1(F)Br  58.6 ± 2.1  15.8 ± 0.5
C/C=C(\F)C(F)Br>>CC(F)/C(F)=C/Br  65.2 ± 0.5  0.1 ± 0.5
C/C=C(\F)C(F)Br>>C=C/C(F)=C/Br.F  78.5 ± 0.5  10.9 ± 0.5
C/C=C(\F)C(F)Br>>C=C/C(F)=C\Br.F  80.8 ± 0.5  11.6 ± 0.5
C/C=C(\F)C(F)Br>>CC=C=C(F)Br.F  82.5 ± 0.5  30.4 ± 0.5
C/C=C(\F)C(F)Br>>CC/C(F)=C(/F)Br  82.7 ± 0.5  5.9 ± 0.5
CCC=[N+]=[N-].FB(F)F>>CCC(F)/N=N\B(F)F  25.5 ± 0.7  15.1 ± 0.7
CCC=[N+]=[N-].FB(F)F>>C/C=C/N=[NH+]/[B-](F)(F)F  39.8 ± 0.6  -10.0 ± 0.6
CCC=[N+]=[N-].FB(F)F>>C/C=C\N=[NH+]\[B-](F)(F)F  42.4 ± 0.6  -9.8 ± 0.6
COC1(/C=C\Cl)CCC1>>C=O.ClCC=C1CCC1  50.8 ± 0.7  10.3 ± 0.6
COC1(/C=C\Cl)CCC1>>CO.ClC=C=C1CCC1  69.9 ± 0.6  30.5 ± 0.6
CN1OC[C@@]2(F)C[C@@H]12>>C/N=C\CC(F)C=O  40.1 ± 0.6  -41.4 ± 0.6
CN1OC[C@@]2(F)C[C@@H]12>>C=N[C@@H]1C[C@]1(F)CO  52.7 ± 2.1  -29.3 ± 0.6
CN1OC[C@@]2(F)C[C@@H]12>>C=C(F)/C=N\C.C=O  53.2 ± 0.7  -14.0 ± 0.6
CN1OC[C@@]2(F)C[C@@H]12>>CN[C@@H]1C[C@]1(F)C=O  55.1 ± 2.1  -34.4 ± 0.6
CN1OC[C@@]2(F)C[C@@H]12>>C=[N+]1[CH-]C(C)(F)CO1  62.1 ± 0.6  9.5 ± 0.6
CN1OC[C@@]2(F)C[C@@H]12>>CN1OCC2=CC21.F  88.0 ± 0.6  52.1 ± 0.6
CN1OC[C@@]2(F)C[C@@H]12>>CN1OC=C2CC21.F  91.9 ± 0.6  44.0 ± 0.6
CN1OC[C@@]2(F)C[C@@H]12>>CN1OCC2=C1C2.F  94.1 ± 0.6  56.4 ± 0.6